Lowest calculated barriers found (electronic energies, gas phase; relative to separate molecules; from a machine-learned potential, ±0.8 kcal/mol)

C/N=N/C(C)Br.CCCCC=O

| product | barrier (kcal/mol) | reaction energy (kcal/mol) | kind |
|---|---|---|---|
| CCCCC(O)N(C)/N=C(/C)Br | 31 | -16 | addition |
| C=NN([C@@H](C)Br)[C@@H](O)CCCC | 34 | -14 | addition |